Calculated barriers (electronic energies, gas phase; relative to separate molecules; closed-shell steps only; from a machine-learned potential)

N#Cc1c[cH:1]c(CO)c[cH:2]1.[BH3:3]>>N#CC1=C[CH2:1]C(CO)=C[CH:2]1[BH2:3]
broken B3–H4; formed C1–H4, C2–B3
Ea = 1.68 ± 0.03 eV

N#C[c:2]1cc[c:1](CO)cc1.[BH3:3]>>N#C[C@:2]1([BH2:3])C=C[C@H:1](CO)C=C1
broken B3–H4; formed C1–H4, C2–B3
Ea = 1.75 ± 0.04 eV

N#C[c:2]1cc[c:1](CO)cc1.[BH3:3]>>N#C[C@H:2]1C=C[C@:1](CO)([BH2:3])C=C1
broken B3–H4; formed C1–B3, C2–H4
Ea = 1.95 ± 0.03 eV

OCc1ccc(C#[N:1])[cH:2][cH:3]1.[BH3:4]>>OCC1=CC=C(C#[NH+:1])[C@@H:2]2[C@H:3]1[BH2-:4]2
broken B4–H5; formed N1–H5, C2–B4, C3–B4
Ea = 2.27 ± 0.03 eV

F[B:2](F)[F:3].OC[CH2:1]CO>>OC[CH:1](CO)[B:2](F)F.[FH:3]
broken C1–H4, B2–F3; formed C1–B2, H4–F3
Ea = 2.61 ± 0.03 eV

F[B:2](F)[F:3].OCC[CH2:1]O>>OCC[CH:1](O)[B:2](F)F.[FH:3]
broken C1–H4, B2–F3; formed C1–B2, H4–F3
Ea = 2.86 ± 0.03 eV

C1=[CH:2]C[CH:3]=C1.SC[OH:1]>>SC[O:1][CH:3]1C=C[CH2:2]C1
broken O1–H4; formed O1–C3, H4–C2
Ea = 2.04 ± 0.03 eV

C1=[CH:2]C[CH:3]=C1.O[CH2:1]S>>O[C@@H:1](S)[C@@H:2]1C=C[CH2:3]C1
broken C1–H4; formed C1–C2, H4–C3
Ea = 2.15 ± 0.09 eV

C1=[CH:3]C[CH:4]=C1.C[C:2]#[C:1]CO>>C[C:2]1=[C:1](CO)[C@@H:4]2C=C[C@H:3]1C2
formed C1–C4, C2–C3
Ea = 0.95 ± 0.02 eV

C1=C[CH:4]=C[CH2:3]1.C[C:2]#[C:1]CO>>C/[CH:2]=[C:1](\CO)[CH:4]1C=C[CH:3]=C1
broken C3–H5; formed C1–C4, C2–H5
Ea = 1.54 ± 0.02 eV

C1=[CH:2]C[CH:3]=C1.CC#CC[OH:1]>>CC#CC[O:1][CH:3]1C=C[CH2:2]C1
broken O1–H4; formed O1–C3, H4–C2
Ea = 2.16 ± 0.02 eV

C1=[CH:2]C[CH:3]=C1.OCCC[OH:1]>>OCCC[O:1][CH:2]1C=C[CH2:3]C1
broken O1–H4; formed O1–C2, H4–C3
Ea = 2.30 ± 0.02 eV

C1=C[CH:2]=[CH:3]C1.OCCC[OH:1]>>OCCC[O:1][CH:3]1CC=C[CH2:2]1
broken O1–H4; formed O1–C3, H4–C2
Ea = 2.37 ± 0.02 eV

C1=C[CH:2]=[CH:3]C1.OCC[CH2:1]O>>OCC[C@H:1](O)[C@@H:2]1C=CC[CH2:3]1
broken C1–H4; formed C1–C2, H4–C3
Ea = 2.42 ± 0.09 eV

C1=[CH:2]C[CH:3]=C1.OC[CH2:1]CO>>OC[CH:1](CO)[CH:3]1C=C[CH2:2]C1
broken C1–H4; formed C1–C3, H4–C2
Ea = 2.63 ± 0.02 eV

C1=[CH:3]C[CH:4]=C1.C[C:1](CO)=[CH2:2]>>C[C@@:1]1(CO)[CH2:2][C@@H:4]2C=C[C@H:3]1C2
formed C1–C3, C2–C4
Ea = 0.86 ± 0.02 eV

C1=C[CH:4]=C[CH2:3]1.C[C:1](CO)=[CH2:2]>>C[CH:1](CO)[CH2:2][CH:4]1C=C[CH:3]=C1
broken C3–H5; formed C1–H5, C2–C4
Ea = 1.41 ± 0.02 eV

C1=[CH:2]C[CH:3]=C1.C=C(C)C[OH:1]>>C=C(C)C[O:1][CH:2]1C=C[CH2:3]C1
broken O1–H4; formed O1–C2, H4–C3
Ea = 2.18 ± 0.02 eV

C1=C[CH:2]=[CH:3]C1.C=C(CO)[CH3:1]>>C=C(CO)[CH2:1][CH:3]1CC=C[CH2:2]1
broken C1–H4; formed C1–C3, H4–C2
Ea = 3.45 ± 0.02 eV

C1=CC[CH:3]=C1.C[C:1](CO)=[CH2:2]>>C[C:1](CO)([CH3:2])[C:3]1=CC=CC1
broken C3–H4; formed C1–C3, C2–H4
Ea = 3.65 ± 0.02 eV